Easiest reactions found, calculated (gas phase, no zero-point energy; products apart; closed-shell steps only; machine-learned potential, ±3 kJ/mol)

From CCC(C)(CN)CCSN
- CCC(C)(CN)CC=S.N: ΔE = 36 kJ/mol, activation energy 248 kJ/mol  (loss of ammonia)
- C=N.CCC(C)CCSN: ΔE = 94 kJ/mol, activation energy 429 kJ/mol
- C.CC/C(=C/N)CCSN: ΔE = 54 kJ/mol, activation energy 488 kJ/mol  (loss of methane)